Loss of formic acid, calculated barrier and reaction energy (gas phase, no zero-point energy; products apart; closed-shell steps only; ±0.4 kcal/mol)

(barrier, reaction energy; kcal/mol)
- CC(O)(O)C(C)(O)OC=O → CC(=O)C(C)(O)O.O=CO: 17.8, 8.5
- CC(O)(O)C(C)(O)OC=O → C=C(O)C(C)(O)O.O=CO: 41.5, 21.1
- C/C=C/C#CCC(O)O → C=C=C/C=C/C.O=CO: 44.1, 3.2
- C/C=C/C#CCC(O)O → CC#C/C=C/C.O=CO: 79.5, 1.0
- CC/C(CC(O)O)=C(\O)F → CC/C(C)=C(\O)F.O=CO: 83.0, 1.7